Lowest calculated barriers found (gas phase, electronic energies; products apart)

Reactant: C=CN=C=NC(C)[SiH3]
Product: C=CNC#N.C=C[SiH3]
Barrier: 45.7 ± 0.6 kcal/mol
Reaction energy: 13.6 ± 0.6 kcal/mol

Reactant: C=CN=C=NC(C)[SiH3]
Product: C=CNC#N.CC=[SiH2]
Barrier: 59.9 ± 0.6 kcal/mol
Reaction energy: 31.5 ± 0.6 kcal/mol

Reactant: C=CN=C=NC(C)[SiH3]
Product: C/C([SiH3])=N\C1=NC1C
Barrier: 61.2 ± 0.6 kcal/mol
Reaction energy: 19.6 ± 0.6 kcal/mol

Reactant: C=CN=C=NC(C)[SiH3]
Product: CC([SiH3])C1=NCC=N1
Barrier: 61.7 ± 2.1 kcal/mol
Reaction energy: -25.9 ± 0.6 kcal/mol

Reactant: C=CN=C=NC(C)[SiH3]
Product: C#C.CC([SiH3])NC#N
Barrier: 64.6 ± 0.6 kcal/mol
Reaction energy: 32.0 ± 0.6 kcal/mol

Reactant: C=CN=C=NC(C)[SiH3]
Product: C=CN=C=N.C=C[SiH3]
Barrier: 67.9 ± 0.6 kcal/mol
Reaction energy: 17.6 ± 0.6 kcal/mol